Loss of acetic acid, calculated (gas phase, no zero-point energy; products apart; closed-shell steps only; machine-learned potential)

(barrier, reaction energy; kJ/mol)
CC(=O)OCCCN | C=CCN.CC(=O)O | 219 ± 2 | 66 ± 2
CC(=O)OCCCC#N | C=CCC#N.CC(=O)O | 223 ± 3 | 69 ± 3
CC(=O)OCCC(F)F | C=CC(F)F.CC(=O)O | 218 ± 3 | 74 ± 3
C=CCCOC(C)=O | C=CC=C.CC(=O)O | 211 ± 1 | 48 ± 1
CC(=O)OCC[Si](C)(C)C | C=C[Si](C)(C)C.CC(=O)O | 207 ± 3 | 68 ± 3
CC(=O)CCCOC(C)=O | C=CCC(C)=O.CC(=O)O | 228 ± 2 | 75 ± 2
CC(=O)NCCOC(C)=O | C=CNC(C)=O.CC(=O)O | 228 ± 3 | 54 ± 3
CC(=O)OCCc1ccc(C#N)cc1 | C=Cc1ccc(C#N)cc1.CC(=O)O | 212 ± 4 | 58 ± 4
CC#CCCOC(C)=O | CC(=O)O.CC1=C2CC12 | 324 ± 2 | 237 ± 2
CC(=O)OCCC(N)=O | C=CC(N)=O.CC(=O)O | 191 ± 3 | 64 ± 3
CC(=O)OCCc1ccco1 | C=Cc1ccco1.CC(=O)O | 216 ± 2 | 53 ± 2
CC(=O)OCCC1CCC1 | C=CC1CCC1.CC(=O)O | 224 ± 2 | 64 ± 2
CC(=O)OCCC(C)C | C=CC(C)C.CC(=O)O | 223 ± 2 | 64 ± 2